Computed reactant, transition state and product (electronic energies, gas phase; ±0.8 kcal/mol)

C[C@@H](C#N)[C@@]1(Br)[C@@H](C)C1(C)C → Br.C/C(C#N)=C1/C(C)C1(C)C (loss of hydrogen bromide)

25
reactant, positions in Å
C -2.11 -0.62 -1.44
C -0.99 0.44 -1.38
C -1.49 1.62 -0.67
N -1.96 2.55 -0.16
C 0.32 -0.15 -0.86
Br 1.05 -1.24 -2.30
C 1.36 0.54 -0.01
C 1.29 1.95 0.51
C 0.57 -0.63 0.56
C 1.30 -1.92 0.80
C -0.48 -0.36 1.61
H -2.37 -0.94 -0.43
H -2.99 -0.20 -1.91
H -1.77 -1.47 -2.01
H -0.79 0.79 -2.40
H 2.36 0.25 -0.31
H 0.35 2.18 1.00
H 1.44 2.68 -0.29
H 2.09 2.09 1.24
H 1.68 -1.93 1.82
H 2.14 -2.06 0.12
H 0.63 -2.78 0.69
H -1.09 0.52 1.42
H -0.00 -0.23 2.58
H -1.15 -1.22 1.69

25
transition state, 54.0 kcal/mol above the reactant
C -2.29 -0.27 -1.11
C -1.01 0.53 -1.22
C -1.15 1.96 -1.40
N -1.27 3.11 -1.52
C 0.14 0.12 -0.52
Br 0.91 -1.06 -2.99
C 1.24 0.66 0.23
C 1.08 1.95 0.99
C 0.56 -0.74 0.56
C 1.48 -1.92 0.37
C -0.45 -0.89 1.68
H -2.82 -0.05 -0.18
H -2.94 -0.05 -1.94
H -2.04 -1.33 -1.14
H -0.42 0.08 -2.22
H 2.23 0.44 -0.16
H 0.06 2.08 1.35
H 1.33 2.80 0.36
H 1.75 1.95 1.85
H 2.07 -2.09 1.27
H 2.13 -1.77 -0.48
H 0.88 -2.81 0.18
H -1.09 -0.02 1.78
H 0.08 -1.04 2.62
H -1.08 -1.77 1.51

25
product, +17.0 kcal/mol relative to the reactant
C -2.27 -0.31 -1.33
C -1.12 0.61 -1.04
C -1.15 1.91 -1.66
N -1.19 2.96 -2.16
C -0.09 0.30 -0.26
Br 0.85 -1.18 -3.75
C 1.10 0.77 0.45
C 1.02 1.93 1.41
C 0.49 -0.62 0.72
C 1.27 -1.81 0.22
C -0.28 -0.87 2.00
H -3.21 0.12 -0.99
H -2.36 -0.50 -2.40
H -2.12 -1.26 -0.82
H 0.41 -0.41 -2.64
H 2.03 0.72 -0.11
H 0.05 1.96 1.92
H 1.13 2.87 0.88
H 1.80 1.87 2.17
H 2.00 -2.12 0.98
H 1.82 -1.57 -0.69
H 0.61 -2.65 0.01
H -0.86 -0.01 2.31
H 0.41 -1.13 2.81
H -0.96 -1.71 1.87

Bond lengths, start to saddle to product (Å; atoms in order): C2–H15 1.09, 1.24, 2.43; C5–Br6 1.94, 2.84, 3.91; Br6–H15 2.73, 1.92, 1.42